Calculated reactions (gas phase, electronic energies; closed-shell steps only; from a machine-learned potential)

CC(=O)C(C=[N+](C)C)C1CC1
- C=CCC(C=[N+](C)C)C(C)=O: activation energy 300 ± 4 kJ/mol

---

C=C1CCN=C=C1S
- C=C1CCN=CC1=S: activation energy 122 ± 9 kJ/mol  ([1,3] hydrogen shift)
- CC1=C([S-])C#[N+]CC1: activation energy 150 ± 2 kJ/mol  ([1,4] hydrogen shift)

---

C=C(N)OC(C)O
- CC(N)=O.CC=O: activation energy 90 ± 2 kJ/mol  (loss of acetaldehyde)
- C=CO.CC(N)=O: activation energy 178 ± 2 kJ/mol
- C=C(N)O.CC=O: activation energy 196 ± 2 kJ/mol  (loss of acetaldehyde)
- C=C=N.CC(O)O: activation energy 252 ± 2 kJ/mol
- CC(=N)OC(C)O: activation energy 255 ± 2 kJ/mol  ([1,3] hydrogen shift)
- C=COC(=C)N.O: activation energy 321 ± 2 kJ/mol  (loss of water)

---

NN(COS)C(=O)OS
- NN1COSC1(O)OS: activation energy 149 ± 3 kJ/mol
- NN1COSC1=O.OS: activation energy 195 ± 3 kJ/mol
- C=O.NN=C(OS)OS: activation energy 282 ± 3 kJ/mol  (loss of formaldehyde)
- O=C1NN1COS.OS: activation energy 313 ± 3 kJ/mol
- [NH3+]N([CH-]OS)C(=O)OS: activation energy 325 ± 3 kJ/mol  ([1,3] hydrogen shift)